Isomers, calculated energies in eV (gas phase, electronic energies; best shapes found; ±0.03 eV)

NC(=C=O)N=C=C=C=O  0.00
N[C]C(=O)N=C=C=C=O  0.55
N#CC(=C=O)OC#CN  1.40

---

NC(O)C#C/C=C\O[SiH3]  0.00
NC(O)C([SiH3])=C=CC=O  0.34
NC(O)C1=C(/C=C\O)[SiH2]1  0.51

---

C=CCC#CC(N)=C=O  0.00
NC1=C=C2CC2CC1=O  0.32
O=C=C1C#CCCCN1  0.48
C=CC/C=C1/C(=N)C1=O  0.67

---

CS[C@@]1(C)[C@@H](O)[C@@H]1C#N  0.00
C=C(SC)C(O)C=C=N  0.93
CS[C@@]1(C)O[C@@H]1C=C=N  1.25

---

O=C1CC(=O)C(Cl)=C1F  0.00
FC1=C(Cl)C=C2OOC21  5.21
FC1=C(Cl)[C@@]23C[C@@]12OO3  6.91

---

CC(=O)N/C=C/CC#N  0.00
CC(=O)NC1C=CC=N1  0.16
CC(=O)/N=C/CCC#N  0.25
CC(=O)/N=C\CCC#N  0.34
CC(=O)/N=C/C1CC1=N  1.91
CC(=O)/N=C\C1CC1=N  1.96